Computed reactions and their energies (gas phase, no zero-point energy; reactants and products apart; closed-shell steps only; machine-learned potential)

# CC(=O)/C=N/N.CO/C(C)=N/N

| product | reaction energy (kcal/mol) |
|---|---|
| CC(=O)/C=N/N/C(C)=N/N.CO | 2 ± 1 |
| C=NN.CO/C(C)=N/NC(C)=O | -7 ± 1 |


# N=NC1=NC1=O.NC1(O)CC1

| product | reaction energy (kcal/mol) |
|---|---|
| NC(=O)CC[NH2+]/N=C1N=C/1[O-] | -59 ± 1 |


# CC1C(=O)N1S

| product | reaction energy (kcal/mol) |
|---|---|
| C/C=C(/[O-])N=[SH+] | 9 ± 2 |
| C/C=N/C(=O)S | -39 ± 1 |
| C/C(C=O)=N\S | -25 ± 1 |


# C[C+](Br)CCO

| product | reaction energy (kcal/mol) |
|---|---|
| CC1(Br)CC[OH+]1 | -1 ± 1 |
| C=C(Br)CC[OH2+] | -3 ± 1 |
| CC(Br)CC=[OH+] | -15 ± 1 |
| BrC1CC[OH+]C1 | -13 ± 1 |
| CC(C)(Br)C=[OH+] | -14 ± 1 |